Loss of propene, calculated (electronic energies, gas phase; products apart; closed-shell steps only; machine-learned potential, ±2 kJ/mol)

barrier, reaction energy in kJ/mol
- CC1CP1C(=O)F → C=CC.O=C=PF: 151, 101
- CCCOB(O)O → C=CC.OB(O)O: 297, 91
- C=CCN(NCl)SC → C=CC.CS/N=N/Cl: 151, 22
- CCCSC1=C(S)C1F → C=CC.F[C@@H]1C(=S)[C@H]1S: 223, 113
- CCC(C)(C=O)C(C)C → C=CC.CC/C(C)=C/O: 241, 130
- CCCSC1=C(S)C1F → C=CC.F[C@@H]1C(=S)[C@@H]1S: 234, 117